Ring closure (ring of 6), calculated barrier (gas phase, electronic energies)

(barrier; kcal/mol)
C=C(C)/C(C)=C(/Cl)C#N>>CC1=C(C)C(Cl)=C=NC1  55 ± 2
CC(=S)C(=S)/N=C\C(=O)O>>CC(=S)C1=NC=C(O)OS1  37 ± 1
CCC(N=S)OCN=O>>CCC1N=[S+]N([O-])CO1  4 ± 2
C=C=C=C(N=C)C(C)S>>CC(S)C1=NCCC#C1  35 ± 1